Ring opening, calculated (gas phase, electronic energies; closed-shell steps only; machine-learned potential)

barrier, reaction energy in kcal/mol
SCCc1cooo[nH]1 → O=C/C(CCS)=[NH+]\O[O-]: 2.6 ± 0.6, -25.0 ± 0.7
B1NCC2OC=C12 → O=CC1=CCNB1: 15.5 ± 0.5, -39.9 ± 0.5
C=C[C@@]1(C)C(N(N)N)=C[C@H]1N → C=C/C(C)=C(\C=C\N)N(N)N: 23.5 ± 0.8, -7.5 ± 0.8
NC1CC=C1CC#CCl → C=C/C(=C/N)CC#CCl: 24.1 ± 0.6, -14.4 ± 0.6
O=C=C1N=CNC2=C1CN2 → C=c1c(=C=O)nc[nH]c1=N: 24.9 ± 0.7, -37.0 ± 0.7
CCC1C=CS1 → CC/C=C/C=S: 25.0 ± 0.4, -5.7 ± 0.5
S=C1NC2CC(Cl)=C12 → C=C(Cl)C1=CNC1=S: 25.0 ± 0.6, -21.1 ± 0.6
C=C=C1C=CC1=O → C=C=C=CC=C=O: 27.7 ± 0.3, 3.6 ± 0.3
CC(=O)C1=C(C)NC1 → C=C(C(C)=N)C(C)=O: 29.2 ± 0.6, -12.0 ± 0.6
CC[C@@]1(N)C=C[C@@H]1C → C/C=C\C=C(\N)CC: 30.2 ± 0.6, -14.6 ± 0.6
O=C1CC2(S)CC1=NN2 → C=C1[N-][NH+]=C(S)CC1=O: 31.2 ± 2.1, -31.5 ± 0.6
C[C@@H](Cl)C1=CO[C@@H]1C → C/C=C(\C=O)C(C)Cl: 31.3 ± 0.6, -23.0 ± 0.6
CC1=C(O)C(C)(Cl)N1 → CC(=N)/C(O)=C(\C)Cl: 31.4 ± 0.6, -17.9 ± 0.6
C=NC1(N)C=CC1 → C=C/C=C(\N)N=C: 32.9 ± 0.5, -17.1 ± 0.5
CCC1C=C(Cl)C1 → C=C(Cl)/C=C/CC: 34.4 ± 0.5, -9.4 ± 0.5
CN=C=C1C=NC1 → C=NC=C=C=NC: 35.6 ± 0.5, 7.2 ± 0.5
C1PC2CN=C(S1)S2 → [S-]CPC1CN=C=[S+]1: 54.0 ± 2.1, 48.4 ± 2.1
CSC1CC=NC1 → C=C[N-]C/C=[S+]/C: 77.2 ± 2.1, 72.8 ± 2.1